Calculated reactions, lowest barriers found (electronic energies, gas phase; reactants and products apart; closed-shell steps only; ±2 kJ/mol)

CC(=O)NN.CN
- CNC(C)(O)NN: Ea = 176 kJ/mol; ΔE 11 kJ/mol  (addition)
- CC(O)(CN)NN: Ea = 325 kJ/mol; ΔE -12 kJ/mol  (addition)

---

C#COC(CF)OC
- C=C=O.CO/C=C\F: Ea = 142 kJ/mol; ΔE -45 kJ/mol  (loss of ketene)
- COC(C=C=O)CF: Ea = 193 kJ/mol; ΔE -150 kJ/mol  ([1,3] shift of a group)
- CC=C=O.O=CCF: Ea = 290 kJ/mol; ΔE -121 kJ/mol
- C#COC(=C)OC.F: Ea = 314 kJ/mol; ΔE 51 kJ/mol  (loss of hydrogen fluoride)
- C#COC.O=CCF: Ea = 327 kJ/mol; ΔE 56 kJ/mol

---

CNC(C)=O.Nc1ccccc1
- CC(=O)Nc1ccccc1.CN: Ea = 199 kJ/mol; ΔE 18 kJ/mol
- C/N=C(/C)OC1C=CC(N)=CC1: Ea = 287 kJ/mol; ΔE 155 kJ/mol  (addition)
- CC(=O)N(C)C1C=CC=C(N)C1: Ea = 292 kJ/mol; ΔE 58 kJ/mol  (addition)
- CNC(=O)CC1C=CCC(N)=C1: Ea = 302 kJ/mol; ΔE 44 kJ/mol  (addition)
- CNC(=O)C[C@@H]1C=C[C@@H](N)C=C1: Ea = 329 kJ/mol; ΔE 70 kJ/mol  (addition)

---

C#[N+][O-].NC(=O)C[SiH3]
- N=C(C[SiH3])O/C=N\O: Ea = 50 kJ/mol; ΔE -53 kJ/mol  (addition)
- C=C(N)O/C=N\O[SiH3]: Ea = 70 kJ/mol; ΔE -86 kJ/mol
- NC1(C[SiH3])OC=NO1: Ea = 92 kJ/mol; ΔE -95 kJ/mol  ([3+2] cycloaddition)

---

Br.COCNC(C)=O
- COCNC(C)(O)Br: Ea = 32 kJ/mol; ΔE 6 kJ/mol  (addition)
- CC(N)=O.COCBr: Ea = 147 kJ/mol; ΔE 3 kJ/mol
- CBr.CC(=O)NCO: Ea = 204 kJ/mol; ΔE -33 kJ/mol

---

N#CCC(N)=O.O=CO
- N=C(CC(N)=O)OC=O: Ea = 91 kJ/mol; ΔE -10 kJ/mol  (addition)
- N#CCC(=N)OC(O)O: Ea = 91 kJ/mol; ΔE 46 kJ/mol  (addition)
- N#C/C=C(\N)OC(O)O: Ea = 145 kJ/mol; ΔE 70 kJ/mol  (addition)